Easiest reactions found, calculated (electronic energies, gas phase; products apart; ±0.5 kcal/mol)

**N[C@H]1[SiH2]CC[C@@H]1Br**
1. Br.NC1=CCC[SiH2]1; barrier 45 kcal/mol, energy change 15 kcal/mol  (loss of hydrogen bromide)
2. [NH3+][C@H]1[SiH-]CC[C@@H]1Br; barrier 57 kcal/mol, energy change 47 kcal/mol  ([1,3] hydrogen shift)
3. [NH3+]C1[SiH2]CC[C-]1Br; barrier 64 kcal/mol, energy change 59 kcal/mol  ([1,3] hydrogen shift)
4. CC[C@H](Br)[C@H]1N[SiH2]1; barrier 85 kcal/mol, energy change 20 kcal/mol
5. N=C[SiH2]CCCBr; barrier 102 kcal/mol, energy change 15 kcal/mol